Calculated reaction path (gas phase, electronic energies; ±0.7 kcal/mol)

CC1=COC(C)(N)C1(C)C → CC(=N)C(C)(C)C(C)C=O

Start (Å)
C -1.6 -0.7 2.0
C -0.4 -0.2 1.3
C 0.7 0.3 1.8
O 1.6 0.7 0.8
C 0.9 0.8 -0.4
C 1.9 0.5 -1.6
N 0.3 2.1 -0.6
C -0.3 -0.3 -0.2
C -1.5 0.1 -1.0
C 0.2 -1.7 -0.6
H -1.7 -1.8 1.8
H -1.4 -0.7 3.1
H -2.5 -0.2 1.8
H 1.0 0.5 2.8
H 2.6 1.3 -1.6
H 1.3 0.4 -2.5
H 2.4 -0.5 -1.4
H 1.1 2.7 -0.7
H -0.3 2.3 0.1
H -2.0 1.0 -0.7
H -1.3 0.1 -2.1
H -2.3 -0.7 -0.8
H -0.6 -2.4 -0.3
H 1.1 -2.0 -0.1
H 0.3 -1.8 -1.7

Saddle point (Å), 38.8 kcal/mol above the start
C -1.7 -0.3 1.9
C -0.4 0.0 1.2
C 0.9 -0.0 1.9
O 2.0 -0.0 1.4
C 0.7 0.8 -0.8
C 1.6 0.7 -2.0
N 0.6 1.9 -0.1
C -0.2 -0.3 -0.3
C -1.5 -0.2 -1.0
C 0.4 -1.7 -0.5
H -2.0 -1.3 1.8
H -1.5 -0.1 3.0
H -2.5 0.3 1.6
H 0.8 0.0 3.0
H 2.0 1.6 -2.3
H 1.0 0.2 -2.8
H 2.4 0.0 -1.7
H 1.1 2.8 -0.4
H -0.0 1.5 0.8
H -2.0 0.8 -0.8
H -1.4 -0.3 -2.1
H -2.2 -0.9 -0.7
H -0.3 -2.4 -0.1
H 1.4 -1.8 -0.0
H 0.5 -1.9 -1.6

Product (Å), +5.1 kcal/mol from the start
C -1.4 -0.8 1.9
C -0.4 0.2 1.2
C 0.9 0.1 1.9
O 2.0 -0.1 1.4
C 0.7 1.0 -0.8
C 1.7 0.6 -1.9
N 0.6 2.2 -0.4
C -0.3 -0.1 -0.3
C -1.6 0.2 -1.0
C 0.2 -1.5 -0.6
H -1.1 -1.8 1.8
H -1.4 -0.5 3.0
H -2.4 -0.6 1.5
H 0.9 0.2 3.0
H 2.3 1.4 -2.2
H 1.2 0.1 -2.7
H 2.4 -0.2 -1.5
H 1.3 2.8 -0.9
H -0.7 1.2 1.4
H -2.0 1.2 -0.7
H -1.5 0.2 -2.1
H -2.3 -0.5 -0.7
H -0.6 -2.2 -0.2
H 1.1 -1.7 -0.2
H 0.2 -1.6 -1.7

Bond lengths, start to saddle to product (Å; atoms in order): O4-C5 1.47, 2.73, 2.85; N7-H19 1.01, 1.19, 2.42; C2-H19 2.78, 1.58, 1.10